Isomers by computed energy, eV (electronic energies, gas phase; best shapes found; machine-learned potential, ±0.02 eV)

C#CCP(=O)(O)O < OP1(O)=CC=CO1 < O=P(O)(O)C1C=C1 < C#CCP(=O)([O-])[OH2+] < C#CC=P(O)(O)O < [C-]#CC[P+](O)(O)O
0.00, 0.69, 0.88, 1.39, 1.44, 2.59